Computed barriers and reaction energies (electronic energies, gas phase; relative to separate molecules; products apart, ions in contact; closed-shell steps only; from a machine-learned potential)

CC(F)N[CH:4]=[CH2:3].ClCN=[C:2]=[CH2:1]>>CC(F)N[CH:4]1[CH2:1][C:2](=NCCl)[CH2:3]1
formed C1-C4, C2-C3
ΔE -1.16 ± 0.03 eV   Ea = 1.08 ± 0.03 eV

C=C=N[CH2:1][Cl:2].CC(F)[NH:4]C=[CH2:3]>>C=C=N[CH2:1][CH2:3]/C=[N:4]/C(C)F.[ClH:2]
broken C1-Cl2, N4-H5; formed C1-C3, Cl2-H5
ΔE -0.38 ± 0.03 eV   Ea = 1.86 ± 0.04 eV

CC(F)N[CH:3]=[CH2:2].ClCN=C=[CH2:1]>>CC(F)N[CH2:3][CH2:2][CH:1]=C=NCCl
broken C1-H4; formed C1-C2, H4-C3
ΔE -0.76 ± 0.03 eV   Ea = 3.88 ± 0.04 eV

C[C@H:3](C=[S:4])[C@H:2](N)[CH3:1]>>C/[CH:3]=C/[SH:4].N[CH:2]=[CH2:1]
broken C1-H5, C2-C3; formed S4-H5
ΔE 0.97 ± 0.02 eV   Ea = 1.72 ± 0.02 eV

C[C@@H]([C@H:2](N)[CH3:1])[CH:3]=[S:4]>>CC([C:2](N)=[CH2:1])[CH2:3][SH:4]
broken C1-H5, C2-H6; formed C3-H6, S4-H5
ΔE -0.14 ± 0.02 eV   Ea = 1.88 ± 0.02 eV

C[C@@H:1]([NH2:2])[C@H:3](C)C=S>>C/[CH:1]=[C:3](/C)C=S.[NH3:2]
broken C1-N2, C3-H4; formed N2-H4
ΔE 0.40 ± 0.02 eV   Ea = 2.28 ± 0.02 eV

C[C@@H](N)[C@H:1]([CH3:2])[CH:3]=S>>CC(N)[CH:1]=[CH2:2].S=[CH2:3]
broken C1-C3, C2-H4; formed C3-H4
ΔE 1.31 ± 0.02 eV   Ea = 2.88 ± 0.09 eV

C[C@H](C=S)[C@@H:2]([CH3:1])[NH2:3]>>CC(C=S)[CH:2]=[CH2:1].[NH3:3]
broken C1-H4, C2-N3; formed N3-H4
ΔE 0.75 ± 0.02 eV   Ea = 3.18 ± 0.02 eV

C[C@H](C=S)[C@@H:2]([CH3:1])[NH2:3]>>CC(C=S)[CH:2]=[NH:3].[CH4:1]
broken C1-C2, N3-H4; formed C1-H4
ΔE 0.75 ± 0.02 eV   Ea = 3.74 ± 0.09 eV

NNC(C=[CH2:1])=[S:2].O/C=N\[CH:4]=[CH2:3]>>NNC1=C[CH2:1][CH2:3][CH:4](/N=C\O)[S:2]1
formed C1-C3, S2-C4
ΔE -1.00 ± 0.03 eV   Ea = 0.70 ± 0.03 eV

C=C/[N:3]=C\[OH:4].C=C[C:1](NN)=[S:2]>>C=C[C:1](NN)([SH:2])[N:3](C=C)C=[O:4]
broken O4-H5; formed C1-N3, S2-H5
ΔE -0.15 ± 0.03 eV   Ea = 1.15 ± 0.03 eV

C=[CH:3]/N=[CH:4]\O.NNC(=S)[CH:2]=[CH2:1]>>C=[C:3]=N[C@@H:4](O)[C@@H:2](C(=S)NN)[CH3:1]
broken C3-H5; formed C1-H5, C2-C4
ΔE -0.45 ± 0.03 eV   Ea = 1.91 ± 0.03 eV

C=CC(=S)[NH:1]N.O/[CH:3]=N\C=[CH2:2]>>C=CC(=S)[N:1](N)[CH2:2]/C=N/[CH2:3]O
broken N1-H4; formed N1-C2, H4-C3
ΔE -0.36 ± 0.03 eV   Ea = 3.41 ± 0.03 eV

C[C@H]1CO[NH:1][C@@H:2]1[OH:3]>>CC1CO[N:1]=[CH:2]1.[OH2:3]
broken N1-H4, C2-O3; formed O3-H4
ΔE 0.09 ± 0.02 eV   Ea = 2.37 ± 0.02 eV

C[C@H]1CO[NH:1][C@@H:2]1[OH:3]>>CC(CO[NH2:1])[CH:2]=[O:3]
broken N1-C2, O3-H4; formed N1-H4
ΔE 0.34 ± 0.02 eV   Ea = 2.78 ± 0.02 eV

C[C@H:1]1CON[C@@H:2]1[OH:3]>>C[CH2:1]CON[CH:2]=[O:3]
broken C1-C2, O3-H4; formed C1-H4
ΔE -0.04 ± 0.02 eV   Ea = 3.52 ± 0.02 eV

CC(C)C[NH2+:1][C:3](C)(C)[CH3:2]>>CC(C)C[NH+:1]=[C:3](C)C.[CH4:2]
broken N1-H4, C2-C3; formed H4-C2
ΔE 0.41 ± 0.03 eV   Ea = 3.50 ± 0.03 eV

C[P:1]1[C@@H:2]([OH:3])[C@H]2[O:4][C@:5]21[SiH3]>>C/[P:1]=[C:5](\[SiH3])C([CH:2]=[O:3])[OH:4]
broken P1-C2, O3-H6, O4-C5; formed O4-H6
ΔE -0.84 ± 0.02 eV   Ea = 1.37 ± 0.02 eV

C[P:1]1[C@@H:2](O)[C@H:3]2O[C@@:4]12[SiH3]>>C/[P:1]=[C:4](/[SiH3])O/[CH:3]=[CH:2]\O
broken P1-C2, C3-C4
ΔE -0.06 ± 0.02 eV   Ea = 2.12 ± 0.09 eV

CP1[C@@H](O)[C@H]2[O:1][C@:2]21[SiH3:3]>>CP1[C@@H](O)[C@@H]([OH:1])[C:2]1=[SiH2:3]
broken O1-C2, Si3-H4; formed O1-H4
ΔE 0.18 ± 0.02 eV   Ea = 2.49 ± 0.03 eV

CP1[C@]2([SiH3])O[C@@H:3]2[C@@H:1]1[OH:2]>>CP(C1([SiH3])O[CH2:3]1)[CH:1]=[O:2]
broken C1-C3, O2-H4; formed C3-H4
ΔE -0.07 ± 0.02 eV   Ea = 3.11 ± 0.02 eV

C[P:1]1[C@]2([SiH3])O[C@@H]2[C@@H:2]1[OH:3]>>C[PH:1][C@]1([SiH3])O[C@@H]1[CH:2]=[O:3]
broken P1-C2, O3-H4; formed P1-H4
ΔE -0.03 ± 0.02 eV   Ea = 3.15 ± 0.03 eV